Isomers by computed energy, kcal/mol (electronic energies, gas phase; best shapes found; machine-learned potential, ±0.5 kcal/mol)

C=C(S)/C(Br)=C/C  0.0
C=C[C@@]1(Br)S[C@@H]1C  0.8
C=C[C@@]1(Br)S[C@H]1C  0.9
C=C=C(Br)C(C)S  15.4

C=C1CSC(CC)C1=C  0.0
C=C1CCC(SC)C1=C  2.0
C#CC(=C)C(CC)SC  30.4
C=C1C(=C)C1(CC)SC  43.9

COC(=O)CC(C)=S  0.0
C=C(OC)SC(C)=O  16.1
C=C(OC)OC(C)=S  28.6

C/[S+]=C/SC(C)=O  0.0
CC(=O)C/[S+]=C/S  6.7
C/C(O)=[S+]\C1CS1  12.1
CC(=O)[SH+]C1CS1  24.5